Loss of acetaldehyde: 6 computed examples (gas phase, electronic energies; products apart; closed-shell steps only)

barrier, reaction energy in kcal/mol
- C=COCCNO → C=CNO.CC=O: 51 ± 1, 4 ± 1
- COP([C@@H](C)N)[C@@H](C)O → CC=O.COPC(C)N: 83 ± 1, 20 ± 1
- CCOCOCN → CC=O.COCN: 75 ± 1, 8 ± 1
- CN/C(C)=N/[C@@H](N)C[C@H](C)O → CC=O.CN/C(C)=N/C(C)N: 94 ± 1, 18 ± 1
- CC(C)C(C)(C)CCCO → CC(C)C(C)(C)C.CC=O: 106 ± 2, 8 ± 1
- CCOC(C)(C)CCCl → CC(C)CCCl.CC=O: 88 ± 2, 6 ± 1